Loss of formic acid, calculated barrier and reaction energy (electronic energies, gas phase; products apart; closed-shell steps only; machine-learned potential, ±3 kJ/mol)

barrier, reaction energy in kJ/mol
CN(OC=O)C1SN1C → C=NC1SN1C.O=CO: 170, -87
CN(OC=O)C1SN1C → C/N=C1/SN1C.O=CO: 212, -74
NCC(N)(Br)OC=O → N=C(Br)CN.O=CO: 118, 41
O=C(O)C1CCN=N1 → C1=NN=CC1.O=CO: 278, 82
CN(OC=O)C1SN1C → C/N=C1\SN1C.O=CO: 209, -89